Addition: 10 computed examples (electronic energies, gas phase; relative to separate molecules; closed-shell steps only)

reaction energy, barrier in kcal/mol
CS/C(O)=N\N.Cc1n/c(=N/S)oo1>>CSC(=O)N(N)C1(NS)N=C(C)OO1  -25 ± 1  10 ± 1
BrC1=CCN1.C/N=C(/Cl)C=N>>C/N=C(/Cl)[C@@H](N)[C@@H]1CN=C1Br  -34 ± 1  20 ± 1
C=CN(O)C=C.CC1(OO)ON2N(O)N21>>C=CN(O)[C@@H](C)OO[C@]1(C)ON2N(O)N21  -21 ± 1  23 ± 1
CC(=C=N)SS.CN1C=CSC1>>CN1CS[C@@H]([C@](C)(C#N)SS)C1  -47 ± 1  25 ± 1
C1=CSCPC1.N=c1cnsnc1>>NC1(P2CC=CSC2)C=NSN=C1  -16 ± 1  27 ± 2
CNSN(C)O.NC(=S)C(=O)O>>CN(O)SN(C)SC(N)=C(O)O  13 ± 1  36 ± 1
CC(N)(N)CCl.O=NC1=CC1>>CC(N)(N)[C@@H](Cl)[C@H]1C/C1=N/O  -59 ± 1  38 ± 1
ClC1=CCC=C1.OC1CON1>>ClC1=CCC[C@@H]1O[C@H]1CON1  -11 ± 1  49 ± 1
C=NC(C)=C=O.SCSCBr>>C/N=C(/C)C(=O)C(Br)SCS  -29 ± 1  49 ± 1
CCC#CCO.FC1=NCC=C1>>OCC#CCCC1C=C(F)NC1  -8 ± 1  72 ± 1